Lowest calculated barriers found (electronic energies, gas phase; products apart; closed-shell steps only; machine-learned potential)

product, barrier, reaction energy (kcal/mol)

# COCCC(F)OC(F)(F)F
COC/C=C/OC(F)(F)F.F	66 ± 1	21 ± 1
COC/C=C\OC(F)(F)F.F	67 ± 1	21 ± 1
COC/C=C/F.OC(F)(F)F	68 ± 1	23 ± 1
C=CC(F)OC(F)(F)F.CO	70 ± 1	21 ± 1
C.O=CCC(F)OC(F)(F)F	94 ± 2	2 ± 1
C=O.CCC(F)OC(F)(F)F	95 ± 2	9 ± 1
COCCC=O.FC(F)(F)F	104 ± 1	13 ± 1
COCCC(=O)F.FC(F)F	128 ± 1	3 ± 1

# C#CC(F)COC(F)(F)F
C#C/C=C/OC(F)(F)F.F	66 ± 1	8 ± 1
C#CC(=C)F.OC(F)(F)F	71 ± 1	10 ± 1
C#CC(F)CF.O=C(F)F	77 ± 1	12 ± 1
FC=C=CCOC(F)(F)F	79 ± 1	2 ± 1
FC1=CC1COC(F)(F)F	82 ± 2	21 ± 1
F/C=C1/C(F)COC1(F)F	95 ± 1	-20 ± 1

# FCCC(F)(F)F
C=CC(F)(F)F.F	64 ± 1	15 ± 1
F.FCC=C(F)F	73 ± 1	32 ± 1
CC(F)C(F)(F)F	100 ± 1	0 ± 1
F.FC1CC1(F)F	106 ± 1	45 ± 1
FCC(F)(F)CF	115 ± 1	14 ± 1
C=C.FC(F)(F)F	120 ± 1	19 ± 1

# CS(=O)(=O)C(F)CO
CS1(=O)(O)OCC1F	58 ± 1	44 ± 1
CS(=O)(O)=C(F)CO	64 ± 1	52 ± 1
C=S(=O)(O)C(F)CO	64 ± 1	47 ± 1
CS(=O)(=O)/C=C/O.F	69 ± 1	6 ± 1
CS(=O)O.FC1CO1	74 ± 1	34 ± 1

# CC(=O)CC(F)CC#N
C[C@@]1(O)C[C@@H](F)C=C=N1	60 ± 1	50 ± 1
CC(=O)/C=C/CC#N.F	61 ± 1	14 ± 1
C[C@@]1(O)C[C@H](F)C=C=N1	62 ± 1	51 ± 1
CC(=O)C/C=C/C#N.F	62 ± 1	15 ± 1
C=C(C)O.N#C/C=C\F	63 ± 1	39 ± 1
CC(=O)/C=C\CC#N.F	65 ± 1	16 ± 1
C=C=N.CC(=O)/C=C/F	70 ± 1	52 ± 1
C=C(O)CC(F)CC#N	70 ± 1	11 ± 1
CC1=CC(F)CC(=N)O1	78 ± 1	7 ± 1

# CS(=O)(=O)C(F)CC(F)F
CS(=O)O.F/C=C/C(F)F	57 ± 1	29 ± 1
C=S(=O)(O)C(F)CC(F)F	65 ± 1	47 ± 1
CS(=O)(O)=C(F)CC(F)F	68 ± 1	52 ± 1
CS(=O)(=O)C(F)/C=C/F.F	68 ± 1	23 ± 1
CS(=O)(=O)/C=C/C(F)F.F	72 ± 1	15 ± 1
CS(=O)(=O)C(F)/C=C\F.F	72 ± 1	25 ± 1

# NC(=O)CC(F)Cc1ccccc1
N/C(O)=C\C(F)Cc1ccccc1	68 ± 1	24 ± 1
CC(F)Cc1ccccc1.N=C=O	88 ± 1	17 ± 1

# C=C(C)CCF
C=CC(=C)C.F	60 ± 1	9 ± 1
CC1(C)CC1F	75 ± 1	7 ± 1
CC1(CF)CC1	81 ± 1	5 ± 1
C[C@H]1C[C@@H](F)C1	81 ± 1	1 ± 1
C=C.C=C(C)F	86 ± 2	23 ± 1
CC1=CCC1.F	95 ± 1	19 ± 1
C#CC.CCF	117 ± 1	34 ± 1